Easiest reactions found, calculated (electronic energies, gas phase; reactants and products apart; closed-shell steps only)

{
 "reactant": "C/C(F)=C(/O)C(C)C",
 "reactions_kcal_mol": [
  {
   "product": "C=C=C(O)C(C)C.F",
   "barrier": 65,
   "reaction_energy": 29,
   "error": 1,
   "type": "loss of hydrogen fluoride"
  },
  {
   "product": "CC(C)=C=C(C)F.O",
   "barrier": 89,
   "reaction_energy": 28,
   "error": 1,
   "type": "loss of water"
  },
  {
   "product": "C[C@H](F)[C@@]1(O)C[C@H]1C",
   "barrier": 90,
   "reaction_energy": 10,
   "error": 2
  },
  {
   "product": "CC(F)=C=O.CCC",
   "barrier": 102,
   "reaction_energy": 34,
   "error": 1
  }
 ]
}


{
 "reactant": "CC1(Cl)C=C1N.NC(=S)CCCl",
 "reactions_kcal_mol": [
  {
   "product": "C[C@]1(Cl)[C@H](N)[C@H]1SC(=N)CCCl",
   "barrier": 37,
   "reaction_energy": -25,
   "error": 1,
   "type": "addition"
  }
 ]
}


{
 "reactant": "C/C(=C/N)CO.C=c1ooc(=S)c1=C",
 "reactions_kcal_mol": [
  {
   "product": "C[C@]1(CO)Cc2ooc(=S)c2C[C@H]1N",
   "barrier": 14,
   "reaction_energy": -56,
   "error": 1,
   "type": "[4+2] cycloaddition"
  }
 ]
}


{
 "reactant": "C[C@H](Cl)[C@](C)(Br)CN",
 "reactions_kcal_mol": [
  {
   "product": "Br.C/C(=C\\N)C(C)Cl",
   "barrier": 49,
   "reaction_energy": 18,
   "error": 1,
   "type": "loss of hydrogen bromide"
  },
  {
   "product": "C[C@H](Cl)[C@@](C)(N)CBr",
   "barrier": 50,
   "reaction_energy": 0,
   "error": 1
  },
  {
   "product": "Br.C=C(CN)C(C)Cl",
   "barrier": 51,
   "reaction_energy": 24,
   "error": 1,
   "type": "loss of hydrogen bromide"
  },
  {
   "product": "Br.C/C(Cl)=C(\\C)CN",
   "barrier": 53,
   "reaction_energy": 23,
   "error": 1,
   "type": "loss of hydrogen bromide"
  },
  {
   "product": "C=CC(C)(Br)CN.Cl",
   "barrier": 54,
   "reaction_energy": 21,
   "error": 1,
   "type": "loss of hydrogen chloride"
  },
  {
   "product": "C=N.C[C@H](Cl)[C@H](C)Br",
   "barrier": 107,
   "reaction_energy": 24,
   "error": 1
  }
 ]
}